Calculated start, saddle point and product (gas phase, electronic energies; machine-learned potential, ±0.7 kcal/mol)

ClC/C=C\C=N/c1cccs1 → ClC[C@@H]1C=CN=C2SC=C[C@H]21 (ring closure (ring of 6))

Reactant (Å):
C -1.39 -0.90 1.78
C -0.83 -0.21 0.77
C -1.03 -0.50 -0.65
N -0.37 -0.02 -1.64
C -2.18 -2.14 1.64
Cl -3.89 -1.85 2.11
C 0.77 0.75 -1.42
C 1.84 0.53 -0.59
C 2.86 1.51 -0.76
C 2.55 2.44 -1.70
S 1.02 2.13 -2.43
H -1.26 -0.54 2.79
H -0.24 0.67 1.00
H -1.87 -1.14 -0.91
H -1.82 -2.92 2.31
H -2.20 -2.53 0.63
H 1.90 -0.31 0.08
H 3.78 1.51 -0.20
H 3.12 3.30 -2.01

Transition state (Å), 34 kcal/mol above it:
C -0.67 -0.15 1.13
C -1.79 0.30 0.41
C -1.96 0.21 -0.97
N -0.97 0.37 -1.86
C -0.48 -1.63 1.31
Cl -1.57 -2.22 2.62
C 0.28 0.50 -1.44
C 0.95 -0.12 -0.34
C 2.22 0.51 -0.09
C 2.48 1.53 -0.93
S 1.24 1.79 -2.11
H -0.43 0.39 2.04
H -2.51 0.94 0.92
H -2.95 0.30 -1.40
H 0.52 -1.90 1.63
H -0.76 -2.19 0.41
H 0.87 -1.19 -0.27
H 2.91 0.18 0.68
H 3.36 2.16 -0.95

Product (Å), at -9 kcal/mol:
C -0.45 -0.10 0.77
C -1.82 -0.24 0.17
C -2.09 0.25 -1.05
N -1.16 1.00 -1.80
C -0.12 -1.22 1.74
Cl -1.20 -1.20 3.15
C 0.05 0.86 -1.45
C 0.55 -0.11 -0.39
C 1.97 0.27 -0.11
C 2.48 1.19 -0.94
S 1.36 1.81 -2.14
H -0.37 0.86 1.31
H -2.60 -0.70 0.76
H -3.07 0.16 -1.49
H 0.89 -1.12 2.13
H -0.23 -2.19 1.26
H 0.51 -1.11 -0.84
H 2.56 -0.20 0.67
H 3.49 1.56 -0.94

Bond lengths, start to saddle to product (Å; atoms in order): C1–C8 4.25, 2.19, 1.53


CCCC#CC(Cl)C#CN → CCC/C=C1/C(=C=N)C1Cl

Reactant (Å):
C 0.15 -3.29 2.01
C 0.09 -2.16 0.99
C 1.07 -1.05 1.34
C 1.07 0.03 0.35
C 1.04 0.89 -0.49
C 1.03 1.94 -1.50
Cl 1.55 1.24 -3.10
C -0.26 2.60 -1.63
C -1.32 3.14 -1.76
N -2.51 3.78 -1.83
H 1.14 -3.74 2.04
H -0.08 -2.93 3.01
H -0.57 -4.08 1.77
H 0.32 -2.54 -0.01
H -0.92 -1.74 0.95
H 2.08 -1.46 1.41
H 0.83 -0.63 2.32
H 1.80 2.68 -1.28
H -2.53 4.53 -2.50
H -3.30 3.16 -1.95

Transition state (Å), 48 kcal/mol above it:
C -1.00 -2.68 1.48
C -0.76 -1.53 0.52
C 0.29 -0.56 1.06
C 0.51 0.59 0.14
C 1.44 1.15 -0.52
C 2.10 2.06 -1.44
Cl 2.75 1.22 -2.89
C 0.86 2.83 -1.67
C -0.35 2.62 -1.50
N -1.38 2.19 -0.84
H -0.08 -3.24 1.65
H -1.35 -2.32 2.45
H -1.74 -3.37 1.10
H -0.43 -1.90 -0.45
H -1.69 -0.98 0.35
H 1.24 -1.08 1.23
H -0.04 -0.17 2.02
H 2.92 2.62 -1.03
H -2.03 1.65 -1.40
H -0.59 1.26 -0.15

Product (Å), at -4 kcal/mol:
C 0.46 -3.07 1.47
C -0.30 -1.93 0.80
C 0.24 -0.56 1.21
C -0.53 0.56 0.60
C -0.02 1.37 -0.33
C 1.15 1.68 -1.17
Cl 1.62 0.55 -2.44
C -0.14 2.41 -1.28
C -0.81 3.30 -1.95
N -1.39 4.23 -2.49
H 1.51 -3.04 1.19
H 0.40 -2.99 2.55
H 0.06 -4.04 1.17
H -0.24 -2.02 -0.28
H -1.36 -1.99 1.07
H 1.29 -0.49 0.92
H 0.21 -0.48 2.30
H 2.01 2.19 -0.77
H -1.92 4.01 -3.33
H -1.56 0.70 0.89

Bond lengths, start to saddle to product (Å; atoms in order): N10–H20 1.01, 1.40, 4.90; C4–H20 5.85, 1.32, 1.08; C5–C8 2.42, 2.11, 1.42